Isomers by computed energy, kJ/mol (electronic energies, gas phase; best shapes found; from a machine-learned potential, ±2 kJ/mol)

isomer,energy
[SiH3]NC1CCCCC1,0
N[C@H]1CC[C@@H]([SiH3])CC1,59
NC[C@@H]1CC[C@H]([SiH3])C1,86
CCC([SiH3])CCC=N,133

---

isomer,energy
CNC1=NCON1,0
CN1CONC1=N,11
C/N=C1/NCON1,29
CNC1=NC[OH+][N-]1,159